Calculated reactions, lowest barriers found (electronic energies, gas phase; ±0.6 kcal/mol)

{"reactant": "CCC1=CN=CC1C", "reactions_kcal_mol": [{"product": "CCC1=C(C)CN=C1", "barrier": 26.0, "reaction_energy": -4.5, "type": "[1,5] hydrogen shift"}, {"product": "CCC1C=NC=C1C", "barrier": 29.3, "reaction_energy": -0.3, "type": "[1,5] hydrogen shift"}, {"product": "CCC1=CC(C)N=C1", "barrier": 41.4, "reaction_energy": -3.6, "type": "[1,5] shift of a group"}, {"product": "CCC1(C)C=CN=C1", "barrier": 46.7, "reaction_energy": 2.1, "type": "[1,5] shift of a group"}, {"product": "CC1CN=CC12CC2", "barrier": 74.9, "reaction_energy": 10.3}, {"product": "CC[C@H]1C=N[C@@H]2C[C@@H]21", "barrier": 76.8, "reaction_energy": 11.2}]}